Lowest calculated barriers found (gas phase, no zero-point energy; products apart; machine-learned potential)

Reactions of COCC(N=O)OC

| product | barrier (kJ/mol) | reaction energy (kJ/mol) |
|---|---|---|
| C=O.COC/C=N/O | 185 ± 2 | -17 ± 2 |
| COC/C(=N\O)OC | 261 ± 2 | -85 ± 2 |
| COCCOCN=O | 272 ± 9 | +7 ± 2 |